Lowest calculated barriers found (gas phase, electronic energies; reactants and products apart; closed-shell steps only)

reaction, reaction energy, barrier (kcal/mol)
C=C(C#N)CBr.OCC(F)(Cl)Cl -> C=C(CBr)C(=N)OCC(F)(Cl)Cl | -11.7 ± 0.8 | 51.8 ± 0.8
C=C(C#N)CBr.OCC(F)(Cl)Cl -> CC(C#N)(CBr)OCC(F)(Cl)Cl | -12.6 ± 0.8 | 53.1 ± 0.8
C=C(C#N)CBr.OCC(F)(Cl)Cl -> N=C=C(CBr)COCC(F)(Cl)Cl | 9.4 ± 0.8 | 55.1 ± 0.8
C=C(C#N)CBr.OCC(F)(Cl)Cl -> N=C=C(CBr)CC(O)C(F)(Cl)Cl | -1.4 ± 0.8 | 80.2 ± 2.2
C=C(C#N)CBr.OCC(F)(Cl)Cl -> C=C(CBr)/C(F)=N/C(Cl)(Cl)CO | -10.9 ± 0.8 | 85.5 ± 0.8
C=C1C[C@@]12C(=C=O)[C@@H]2O -> C=C1CC1(C=O)C=C=O | -35.1 ± 0.4 | 30.3 ± 0.4
CCC(=O)[C@@H](C)[C@@](C)(N)O -> CCC(=O)C(C)C(C)=O.N | 9.8 ± 0.7 | 48.6 ± 0.7
CCC(=O)[C@@H](C)[C@@](C)(N)O -> C=C(N)C(C)C(=O)CC.O | 17.8 ± 0.7 | 50.6 ± 0.7
CCC(=O)[C@@H](C)[C@@](C)(N)O -> CCC(=O)C(C)C(C)=N.O | 15.3 ± 0.7 | 53.2 ± 0.7
CCC(=O)[C@@H](C)[C@@](C)(N)O -> C.CCC(=O)C(C)C(N)=O | -2.9 ± 0.7 | 78.7 ± 0.7
CCC(=O)[C@@H](C)[C@@](C)(N)O -> CC.C[C@@H]1C(=O)O[C@]1(C)N | 14.2 ± 0.7 | 83.4 ± 0.7
C=C(SC)C(C)(Cl)/C=C/C -> C=C[C@@H]1[C@](C)(Cl)[C@]1(C)SC | 7.7 ± 0.7 | 62.2 ± 0.7
C=C(SC)C(C)(Cl)/C=C/C -> C#CSC.CC/C=C(/C)Cl | 36.6 ± 0.7 | 73.9 ± 0.8
C=C(SC)C(C)(Cl)/C=C/C -> C=C1SC[C@@H](C)C[C@]1(C)Cl | -22.9 ± 0.7 | 95.1 ± 0.8
CC(COS)OON -> CC(O)COS[NH2+][O-] | -37.5 ± 0.6 | 16.4 ± 0.6
CC(COS)OON -> CC(COS)O[NH2+][O-] | -12.0 ± 0.6 | 18.1 ± 2.1
CC(COS)OON -> CC(O)COS.N=O | -23.8 ± 0.6 | 18.2 ± 2.1
NCC1(Cl)CC(=O)ON=C1F -> O=C1CC(Cl)(/C(F)=N\O)CN1 | -7.1 ± 0.8 | 36.7 ± 0.8
NCC1(Cl)CC(=O)ON=C1F -> O[C@@]12C[C@@](Cl)(CN1)C(F)=NO2 | 6.1 ± 0.8 | 46.1 ± 0.8
NCC1(Cl)CC(=O)ON=C1F -> C=N.O=C1CC(Cl)=C(F)NO1 | 37.5 ± 0.8 | 53.1 ± 0.8
NCC1(Cl)CC(=O)ON=C1F -> Cl.NCc1cc(=O)onc1F | 9.0 ± 0.8 | 54.7 ± 0.8
NCC1(Cl)CC(=O)ON=C1F -> NCC(Cl)(C=C=O)/C(F)=N\O | 27.2 ± 0.8 | 72.0 ± 0.8
NCC1(Cl)CC(=O)ON=C1F -> C=N.O=C1CC(Cl)C(F)=NO1 | 27.1 ± 0.8 | 102.9 ± 0.8
CC(C)(C)[N+]#Cc1ccc(Cl)cc1 -> CC(C)C[N+]#Cc1ccc(Cl)cc1 | 5.5 ± 0.9 | 40.1 ± 0.9
C=NC(O)NS.O=C1CN2ON=C12 -> C=NC(O)NSC(=O)CN1C=NO1 | -56.5 ± 0.9 | 33.6 ± 0.9